Loss of ketene, calculated barrier and reaction energy (gas phase, electronic energies; products apart; closed-shell steps only; from a machine-learned potential)

(barrier, reaction energy; eV)
C#COC(O)(CN)SS → C=C=O.NCC(O)=S=S: 0.75 ± 0.03, -0.98 ± 0.03
C#COC(O)(CN)SS → C=C=O.NCC(=O)SS: 0.80 ± 0.03, -1.25 ± 0.03
C#COC(O)(CN)SS → C=C=O.N/C=C(\O)SS: 1.39 ± 0.03, -0.79 ± 0.03
C=COC(F)(S)C(=C)C → C=C=O.CC(C)=C(F)S: 2.33 ± 0.03, 0.33 ± 0.03
CC(=O)C(C)(C)C(=O)/C=N\O → C=C=O.CC(C)=C(O)/C=N\O: 2.73 ± 0.03, 1.34 ± 0.03
C=CC(Br)N/C=C/OC(C)=O → C=C=O.C=CC(Br)NCC=O: 2.96 ± 0.03, 1.22 ± 0.03
CC#CC(C)C(C)=O → C=C=O.CC=C=CC: 3.09 ± 0.02, 1.30 ± 0.02
C#CC/C=C\NC(C=C)C(C)=O → C#CC/C=C\N/C=C\C.C=C=O: 3.12 ± 0.04, 1.01 ± 0.04
C=CC(O)N/C=C\CC(C)=O → C=C=O.C=CCNC(O)C=C: 3.41 ± 0.03, 1.49 ± 0.03
CC(=O)C(C)(C)CO[SiH3] → C=C=O.CC(C)CO[SiH3]: 3.90 ± 0.03, 1.23 ± 0.03
C=C(O)C(=O)C(=C)C(C)C → C=C(C=O)C(C)C.C=C=O: 4.48 ± 0.02, 0.97 ± 0.02